Easiest reactions found, calculated (gas phase, no zero-point energy; products apart; closed-shell steps only)

Reactions of COC(=O)OC#CSC
1. COC(=O)OC(C)=C=S; activation energy 266 ± 9 kJ/mol, ΔE = -93 ± 3 kJ/mol
2. C#COC(=O)OC.C=S; activation energy 434 ± 3 kJ/mol, ΔE = 117 ± 3 kJ/mol